[4+2] cycloaddition, calculated reaction energy and barrier (gas phase, electronic energies; relative to separate molecules; machine-learned potential)

(reaction energy, barrier; kcal/mol)
C=CC=C.COC(=O)/C=C\O | COC(=O)[C@@H]1CC=CC[C@@H]1O | -33.2 ± 0.4 | 25.8 ± 0.4
O/C=C\c1ccc(Cl)cc1.c1ccoc1 | O[C@@H]1[C@H](c2ccc(Cl)cc2)[C@@H]2C=C[C@H]1O2 | -6.7 ± 1.1 | 27.7 ± 1.1
C=P.N#C/C=C\O | OC1C=C=NCP1 | 16.8 ± 0.5 | 28.7 ± 0.5
C=P.CC#C/C=C\O | CC1=C=CC(O)PC1 | -17.6 ± 0.6 | 23.3 ± 0.6
CS/C=C/O.Oc1ccccc1 | CS[C@@H]1[C@@H](O)[C@H]2C=C[C@]1(O)C=C2 | 4.5 ± 0.8 | 37.0 ± 0.8
C=CC(=C)C.O/C=C\S | CC1=CC[C@@H](O)[C@@H](S)C1 | -41.6 ± 0.6 | 28.9 ± 0.7
C#CC/C=C/O.Nc1ccccc1 | N[C@]12C=C[C@H](C=C1)C(C/C=C/O)=C2 | -2.1 ± 0.9 | 40.5 ± 0.9
C=P.CS(=O)/C=C\O | C[S+]1[CH-]C(O)PCO1 | 7.0 ± 0.6 | 42.8 ± 0.6
C#C/C=C\O.C=P | OC1C=C=CPC1 | -21.2 ± 0.5 | 13.6 ± 0.5
C=C/C=C\O.c1ccncc1 | O/C=C\[C@@H]1C[C@@H]2C=C[C@H]1N=C2 | -1.8 ± 0.8 | 30.6 ± 0.8
CC(=O)O.N#C/C=C\O | C[C@@]1(O)N=C=C[C@H](O)O1 | 49.8 ± 0.7 | 52.0 ± 0.6
C1=CCC=C1.O/C=C\c1cccs1 | O[C@@H]1[C@H](c2cccs2)[C@H]2C=C[C@@H]1C2 | -22.2 ± 0.9 | 24.5 ± 0.9
C=CC(=C)C.O/C=C\C1CC1 | CC1=CC[C@@H](O)[C@@H](C2CC2)C1 | -40.1 ± 0.4 | 30.9 ± 0.4
C=C(C)/C=C/O.C=CC(=C)C | CC1=CCC(C)(/C=C/O)CC1 | -38.4 ± 0.4 | 28.9 ± 0.5
C=C(Br)CSP.C=CC1=NC1C | C[C@@H]1C2=CC[C@](Br)(CSP)CN21 | -27.0 ± 0.9 | 26.2 ± 0.8
C#N.C=C(C)/C=C/O | CC1=CC(O)N=CC1 | -25.0 ± 0.6 | 25.5 ± 0.6
C=C(C)/C=C/O.c1ccoc1 | CC1=C[C@@H](O)[C@@H]2C=CO[C@@H]2C1 | -22.3 ± 0.5 | 29.5 ± 0.5
C1=CCC=C1.O/C=C\Cl | O[C@@H]1[C@H](Cl)[C@@H]2C=C[C@H]1C2 | -25.5 ± 0.6 | 22.4 ± 0.6
O/C=C\c1ccc(Cl)cc1.c1ccncc1 | O[C@@H]1[C@H](c2ccc(Cl)cc2)C2C=CN1C=C2 | 17.4 ± 1.1 | 43.8 ± 1.1
O/C=C/B(O)O.c1cc[nH]c1 | OB(O)[C@@H]1[C@@H](O)[C@H]2C=C[C@@H]1N2 | 0.2 ± 0.8 | 32.1 ± 0.8
C=CC(=C)OC.O/C=C/C(F)(F)F | COC1=CC[C@@H](C(F)(F)F)[C@H](O)C1 | -42.4 ± 0.9 | 29.0 ± 0.9
C=CC=C.O/C=C/CO | OC[C@@H]1CC=CC[C@H]1O | -42.5 ± 0.4 | 25.1 ± 0.4
N/C=C/O.Oc1ccccc1 | N[C@@H]1[C@H]2C=C[C@H](C(O)=C2)[C@H]1O | 0.4 ± 0.8 | 37.5 ± 0.8
C=C=C=C(C)S.OCOC=S | C[C@@]1(S)C#CC[C@@H](OCO)S1 | 4.7 ± 0.8 | 30.7 ± 0.8
C=CC(=C)OC.O=C/C=C/O | C=C(OC)[C@@H]1COC=C[C@@H]1O | -20.5 ± 0.4 | 34.4 ± 0.5